Computed reactions, easiest found (gas phase, no zero-point energy; reactants and products apart; closed-shell steps only)

Reactions of C=N[C@]12CC[C@@]1(C)S2
1. C=C1CC/C(=N/C)S1; Ea = 35.3 ± 0.6 kcal/mol   ΔE = -26.1 ± 0.6 kcal/mol
2. C=N[C-]1CCC(C)=[S+]1; Ea = 35.5 ± 2.1 kcal/mol   ΔE = 17.2 ± 2.1 kcal/mol  (ring opening)
3. C=NC1=CCC1(C)S; Ea = 53.3 ± 0.6 kcal/mol   ΔE = 5.2 ± 0.6 kcal/mol
4. C=NC1(S)CCC1=C; Ea = 58.8 ± 0.6 kcal/mol   ΔE = 7.6 ± 0.6 kcal/mol
5. C=NC1(S)CC=C1C; Ea = 61.0 ± 0.6 kcal/mol   ΔE = 8.8 ± 0.6 kcal/mol

* * *

Reactions of BSC/C(C)=C/C
1. B=S.C=C(C)CC; Ea = 33.5 ± 0.5 kcal/mol   ΔE = 4.0 ± 0.5 kcal/mol
2. CC1=C(C)CSB1.[H][H]; Ea = 35.6 ± 0.5 kcal/mol   ΔE = -0.6 ± 0.5 kcal/mol  (loss of hydrogen)
3. C/C=C1\CBSC1.[H][H]; Ea = 42.1 ± 0.5 kcal/mol   ΔE = 7.7 ± 0.5 kcal/mol  (loss of hydrogen)
4. BSC(C)C(=C)C; Ea = 49.7 ± 0.5 kcal/mol   ΔE = 0.3 ± 0.5 kcal/mol  ([1,3] shift of a group)

* * *

Reactions of C=C(C)OCC(CN)SN
1. C=C(C)OCC(=C)SN.N; Ea = 63.5 ± 0.7 kcal/mol   ΔE = 14.6 ± 0.7 kcal/mol  (loss of ammonia)
2. C[C-]1C[NH2+]CC(SN)CO1; Ea = 80.7 ± 0.7 kcal/mol   ΔE = 64.7 ± 0.7 kcal/mol  (ring closure (ring of 7))
3. C#CC.NCC(CO)SN; Ea = 82.5 ± 0.7 kcal/mol   ΔE = 33.1 ± 0.7 kcal/mol
4. C=CC.NCC(C=O)SN; Ea = 99.1 ± 0.7 kcal/mol   ΔE = 11.2 ± 0.7 kcal/mol  (loss of propene)
5. C=C(C)OCCSN.C=N; Ea = 101.0 ± 0.7 kcal/mol   ΔE = 24.6 ± 0.7 kcal/mol
6. C=C=C.NCC(CO)SN; Ea = 105.6 ± 2.1 kcal/mol   ΔE = 34.5 ± 0.7 kcal/mol

* * *

Reactions of C=C(F)C1CC1.C=CC(=S)C#N
1. N#CC1=CCCC(F)(C2CC2)S1; Ea = 13.5 ± 0.8 kcal/mol   ΔE = -44.6 ± 0.8 kcal/mol  ([4+2] cycloaddition)
2. CC(CC(F)=C1CC1)C(=S)C#N; Ea = 46.8 ± 2.2 kcal/mol   ΔE = -11.4 ± 0.8 kcal/mol  (addition)
3. C=CC(=C=N)S[C@H]1C[C@@H]1C(=C)F; Ea = 64.4 ± 0.9 kcal/mol   ΔE = 0.7 ± 0.8 kcal/mol  (addition)
4. C=CC(=C=N)SC1(C(=C)F)CC1; Ea = 66.1 ± 0.8 kcal/mol   ΔE = 1.6 ± 0.8 kcal/mol  (addition)

* * *

Reactions of C=C(Cl)S/C(S)=C\C
1. CC(=S)Cl.CC=C=S; Ea = 37.4 ± 0.6 kcal/mol   ΔE = 17.0 ± 0.6 kcal/mol
2. C=C[C@]1(S)S[C@@]1(C)Cl; Ea = 43.3 ± 0.6 kcal/mol   ΔE = -1.6 ± 0.6 kcal/mol
3. C=C(Cl)[SH+]/C([S-])=C\C; Ea = 43.8 ± 0.6 kcal/mol   ΔE = 42.6 ± 0.6 kcal/mol  ([1,3] hydrogen shift)
4. C=C(S)Cl.CC=C=S; Ea = 45.1 ± 0.6 kcal/mol   ΔE = 25.6 ± 0.6 kcal/mol
5. C=C(Cl)SC(=S)CC; Ea = 52.1 ± 0.6 kcal/mol   ΔE = -6.8 ± 0.6 kcal/mol  ([1,3] hydrogen shift)

* * *

Reactions of C=C(C)NN(C)CCl
1. C/N=C/Cl.CC(C)=N; Ea = 45.6 ± 0.6 kcal/mol   ΔE = -6.1 ± 0.6 kcal/mol
2. C=NCCl.CC(C)=N; Ea = 47.4 ± 0.6 kcal/mol   ΔE = -4.6 ± 0.6 kcal/mol
3. CC(C)=NN(C)CCl; Ea = 62.5 ± 0.6 kcal/mol   ΔE = -5.1 ± 0.6 kcal/mol  ([1,3] hydrogen shift)
4. CC/C(C)=[NH+]\[N-]CCl; Ea = 73.3 ± 0.6 kcal/mol   ΔE = 7.2 ± 0.6 kcal/mol  ([1,4] shift of a group)

* * *

Reactions of C=NC1=CN(CC)CSC1
1. C=NC(=C)/C=[N+](/CC)C[S-]; Ea = 43.2 ± 0.7 kcal/mol   ΔE = 34.6 ± 0.7 kcal/mol  (ring opening)
2. C=C.C=NC1C=NCSC1; Ea = 66.7 ± 0.7 kcal/mol   ΔE = 24.6 ± 0.7 kcal/mol  (loss of ethylene)

* * *

Reactions of C=C1C(=N)C1S.N[C@H]1C[C@@H]1C=O
1. CC1=C(N[C@]2(C=O)C[C@@H]2N)[C@H]1S; Ea = 57.0 ± 0.8 kcal/mol   ΔE = -24.4 ± 0.8 kcal/mol  (addition)